Calculated reactions (gas phase, electronic energies; relative to separate molecules; closed-shell steps only)

**C[Si@@H]1CO[C@@]2(C)CC[C@@H]12**
1. C=C[SiH](C)COC(=C)C; barrier 253 ± 9 kJ/mol
2. C=C1CC[C@H]1[Si@H](C)CO; barrier 287 ± 3 kJ/mol
3. C[Si-]1C[OH+][C@@]2(C)CC[C@@H]12; barrier 314 ± 3 kJ/mol

---

**CC1C=NSC1.N/C=N\CN**
1. CC1=CN(C(N)NCN)SC1; barrier 129 ± 3 kJ/mol
2. CC1C=NSC1.N=CNCN; barrier 212 ± 3 kJ/mol

---

**C=C1CC2OC1=NC2=O**
1. C=C1CC2OC2=NC1=O; barrier 109 ± 3 kJ/mol
2. O=C1C2CC3=C(O2)N1C3; barrier 256 ± 9 kJ/mol
3. C=C1C[C@@]23O[C@@]12N=C3O; barrier 341 ± 3 kJ/mol

---

**B1CCC12CN2**
1. N=C1CBCC1; barrier 99 ± 2 kJ/mol
2. C=C1CCBN1; barrier 112 ± 2 kJ/mol
3. BC1(C=C)CN1; barrier 182 ± 2 kJ/mol
4. CCBC1=NC1; barrier 359 ± 2 kJ/mol

---

**COP(=O)([O-])OCc1ccc(F)cc1**
1. COP1(=O)O\C=C/C(F)=C\C=[C-]\CO1; barrier 498 ± 4 kJ/mol

---

**CCC(C)(CSC)OC**
1. CC/C(C)=C\SC.CO; barrier 276 ± 3 kJ/mol
2. C=C(CC)CSC.CO; barrier 283 ± 3 kJ/mol
3. C/C=C(\C)CSC.CO; barrier 292 ± 3 kJ/mol
4. C/C=C(/C)CSC.CO; barrier 299 ± 3 kJ/mol
5. C=C(CC)OC.CSC; barrier 412 ± 3 kJ/mol

---

**O=C1[C@@]2(CO2)C[C@@]1(P)Br**
1. Br.O=C1C(=P)CC12CO2; barrier 211 ± 9 kJ/mol
2. O[C@]12P[C@@]1(Br)C[C@]21CO1; barrier 224 ± 9 kJ/mol
3. O=C[C@@H]1C[C@@](P)(Br)C1=O; barrier 227 ± 9 kJ/mol
4. O=CC1(CC(=P)Br)CO1; barrier 236 ± 3 kJ/mol
5. Br.O=C1C(P)=CC12CO2; barrier 237 ± 9 kJ/mol
6. O=C1C(CO)=CC1(P)Br; barrier 279 ± 3 kJ/mol

---

**COCCC#CC(S)OC**
1. CO.COCCC#CC=S; barrier 160 ± 3 kJ/mol
2. C=O.COCCC=C=CS; barrier 206 ± 3 kJ/mol
3. COCC/C=C1/SC1OC; barrier 256 ± 3 kJ/mol
4. COCCC1C=C(OC)S1; barrier 311 ± 9 kJ/mol